Lowest calculated barriers found (gas phase, no zero-point energy; reactants and products apart; closed-shell steps only; machine-learned potential)

From COC(S)P(C)N=C=N

| product | barrier (kcal/mol) | reaction energy (kcal/mol) | kind |
|---|---|---|---|
| COC1S[PH]1(C)N=C=N | 28.7 ± 0.6 | 16.4 ± 0.6 |  |
| COC1SC(N)=NP1C | 35.0 ± 0.6 | -19.2 ± 0.6 |  |
| CO.CP(C=S)N=C=N | 37.8 ± 0.6 | 15.8 ± 0.6 | loss of methanol |
| C=PC(S)OC.N#CN | 47.0 ± 0.6 | 35.0 ± 0.6 |  |
| COC1SC(=N)NP1C | 49.4 ± 0.6 | -16.8 ± 0.6 |  |
| COC=S.CPN=C=N | 82.4 ± 0.7 | 15.6 ± 0.6 |  |

From CC1=NN[C@H](C)S[C@@]1(C)CO

| product | barrier (kcal/mol) | reaction energy (kcal/mol) | kind |
|---|---|---|---|
| C/C=N\N=C(\C)C(C)(S)CO | 44.4 ± 0.8 | 13.0 ± 0.8 |  |

From N=C1CCC(CF)C1

| product | barrier (kcal/mol) | reaction energy (kcal/mol) | kind |
|---|---|---|---|
| C=C1CCC(=N)C1.F | 64.7 ± 0.6 | 12.3 ± 0.6 | loss of hydrogen fluoride |
| NC1=CCC(CF)C1 | 73.6 ± 0.6 | 1.8 ± 0.6 | [1,3] hydrogen shift |
| NC1=CC(CF)CC1 | 82.3 ± 0.6 | 1.4 ± 0.6 |  |
| N=C1CCCC(F)C1 | 87.6 ± 0.6 | -7.1 ± 0.6 |  |
| C=C(N)C/C=C/CF | 88.5 ± 2.1 | 19.6 ± 0.6 |  |
| CC(CF)CCC#N | 94.5 ± 0.6 | -1.4 ± 0.6 |  |
| CCC(CF)CC#N | 95.2 ± 0.6 | -1.8 ± 0.6 |  |

From C=NSC.CCCNPS

| product | barrier (kcal/mol) | reaction energy (kcal/mol) | kind |
|---|---|---|---|
| CCCN[PH](=S)CNSC | 13.2 ± 0.7 | -30.6 ± 0.7 | addition |
| CCCN(CNSC)PS | 42.5 ± 0.7 | -14.8 ± 0.7 | addition |

From C/C=N/C/C(P)=C/N

| product | barrier (kcal/mol) | reaction energy (kcal/mol) | kind |
|---|---|---|---|
| CC1NC/C(=C/N)P1 | 44.5 ± 2.1 | -12.3 ± 0.6 |  |
| C=NCC.NC#CP | 73.5 ± 0.6 | 42.5 ± 0.6 |  |
| CCNCC(=P)C=N | 75.8 ± 0.6 | 5.7 ± 0.6 |  |
| C/C=N/C.NC=C=P | 92.4 ± 2.1 | 34.8 ± 0.6 |  |
| C.N/C=C1/CN=CP1 | 100.8 ± 0.6 | 0.2 ± 0.6 | loss of methane |

From O=c1nnoo[pH]o1

| product | barrier (kcal/mol) | reaction energy (kcal/mol) | kind |
|---|---|---|---|
| N#N.O=C1OOPO1 | 5.0 ± 0.6 | -85.2 ± 0.6 | loss of nitrogen |
| N#N.O1OP1.O=C=O | 10.0 ± 0.6 | -75.5 ± 0.6 |  |